Calculated relative energies of isomers, kcal/mol (gas phase, electronic energies; best shapes found)

| isomer | energy |
|---|---|
| CC1=[NH+][SiH]([O-])N=C=CN1 | 0.0 |
| CC1=NC=C=N[SiH]1ON | 57.2 ± 0.7 |
| C[C@@]12NC=C=N[Si@@H]1ON2 | 75.5 ± 0.6 |

---

| isomer | energy |
|---|---|
| C=C=C(C(N)=O)C(=O)/C=C/F | 0.0 |
| C#CC1=C(N)[C@@H](F)[C@@H](O)C1=O | 3.9 ± 0.8 |
| C=C=C(C(=O)C=O)/C(N)=C/F | 27.5 ± 0.8 |
| N[C@@]12O[C@@H](c3occc31)[C@@H]2F | 31.6 ± 0.8 |
| CC#CC(=O)[C@@H]1OC(=N)[C@H]1F | 32.4 ± 0.8 |
| C=C=C1C(=O)[C@@H]2O[C@@]1(N)[C@H]2F | 34.5 ± 0.8 |
| C#CC1=C(O)[C@@H]2O[C@@]1(N)[C@H]2F | 49.8 ± 0.8 |

---

| isomer | energy |
|---|---|
| C=C1OC(C)=C(N)S[SiH2]1 | 0.0 |
| C=C1OC(C)([SiH3])SC1=N | 14.8 ± 0.6 |
| C=C1O/C(=C(/N)S)C[SiH2]1 | 16.8 ± 0.6 |
| C=C([SiH3])OC(=C)C(N)=S | 22.4 ± 0.6 |
| C=C([SiH3])OC(=C)C(=N)S | 34.9 ± 0.6 |
| N/C([S-])=C1\CCC([SiH3])=[O+]1 | 41.4 ± 2.1 |

---

| isomer | energy |
|---|---|
| CCC[SiH](C)C=C=NCS | 0.0 |
| CCC[SiH](C)C#CNCS | 7.3 ± 0.7 |
| CCC[Si@@H](C)[C@@H]1[C]NCS1 | 7.8 ± 0.7 |

---

| isomer | energy |
|---|---|
| CCC(C)C#N | 0.0 |
| CC1CCC1=N | 22.6 ± 0.4 |
| [C-]#[N+]CCCC | 23.7 ± 0.4 |
| CCC(C)=C=N | 27.1 ± 0.4 |
| C[C@@H]1C(=N)[C@H]1C | 39.2 ± 0.4 |
| CCC1CC1=N | 40.2 ± 0.4 |
| CC1[C]NCC1 | 40.7 ± 0.4 |

---

| isomer | energy |
|---|---|
| CC/C(C)=C(\O)CC(C)=O | 0.0 |
| CC[C@@]1(C)O[C@H](C)C=C1O | 2.8 ± 0.4 |
| CC/C(C)=C1/CC(C)(O)O1 | 12.3 ± 0.4 |